Computed activation energies (gas phase, electronic energies; relative to separate molecules; ±0.7 kcal/mol)

N#CC(=N)O.O=CCOCl

| product | barrier (kcal/mol) |
|---|---|
| N#CC(=O)NC(O)COCl | 4 |
| N=C(O)C(=N)C(=O)COCl | 70 |